Loss of chloride: 6 computed examples (gas phase, electronic energies; relative to separate molecules; products in contact; closed-shell steps only; machine-learned potential, ±3 kJ/mol)

(barrier, reaction energy; kJ/mol)
CC#CC(=N)N.NNC(O)(Cl)Cl | CC#CC(N)=[NH2+].NNC(=O)Cl.[Cl-] | -6 | -70
N[C@]1(S)C[C@@](O)(Cl)O1 | [Cl-].[NH2+]=C(S)CC(=O)O | 80 | 9
CCC(C)(CCl)C(C)(C)[SiH2]N | CCC(C)(C)C(C)(C)[SiH]=[NH2+].[Cl-] | 257 | 86
CN1[C@]2(C)[C@](N)(Cl)[C@]12C | C=C1C(N)=C(C)[NH+]1C.[Cl-] | 276 | -13
C=C1[C@H]2C[C@H](Cl)[C@]1(C)N(C)C2 | C=C1C2C=CC1(C)[NH+](C)C2.[Cl-] | 281 | 29
C[C@H]1C[C@@H](Cl)CO1 | CC1C=CC[OH+]1.[Cl-] | 342 | 251